Calculated reactions and barriers (electronic energies, gas phase; products apart; closed-shell steps only)

O=C=C1CC[CH2:3][N:2]1/C(Cl)=C\[CH3:1]>>O=C=C(CC[CH3:3])/[N:2]=C(\Cl)C=[CH2:1]
broken C1–H4, N2–C3; formed C3–H4
Ea = 67 ± 1 kcal/mol   reaction energy -5 ± 1 kcal/mol

CCCCC1=[C:1](Cl)[CH:2]1C>>CCCC/C([C:1]Cl)=[CH:2]/C
broken C1–C2
Ea = 34 ± 1 kcal/mol   reaction energy +23 ± 2 kcal/mol

CCCC[C:1]1=C(Cl)[CH:2]1[CH3:3]>>CCCC[C:1]1([CH3:3])C(Cl)=[CH:2]1
broken C2–C3; formed C1–C3
Ea = 85 ± 1 kcal/mol   reaction energy +4 ± 1 kcal/mol

CCC[CH2:1]C1=C(Cl)[CH:2]1[CH3:3]>>CCC/[CH:1]=C1C(Cl)=[CH:2]\1.[CH4:3]
broken C1–H4, C2–C3; formed C3–H4
Ea = 91 ± 1 kcal/mol   reaction energy +29 ± 1 kcal/mol

CC(=[O:1])[S:2][C:3](C)(F)[CH3:4]>>CC([OH:1])=[S:2].C[C:3](F)=[CH2:4]
broken S2–C3, C4–H5; formed O1–H5
Ea = 51 ± 1 kcal/mol   reaction energy +25 ± 1 kcal/mol

CC(=[O:1])[S:2][C:3](C)(C)F>>CC([O:1][C:3](C)(C)F)=[S:2]
broken S2–C3; formed O1–C3
Ea = 57 ± 1 kcal/mol   reaction energy +7 ± 1 kcal/mol

CC(=O)S[C:1](C)([CH3:2])[F:3]>>CC(=O)S[C:1](C)=[CH2:2].[FH:3]
broken C1–F3, C2–H4; formed F3–H4
Ea = 61 ± 1 kcal/mol   reaction energy +15 ± 1 kcal/mol

CC(C)(F)[S:3][C:2](=O)[CH3:1]>>CC(C)(F)[SH:3].O=[C:2]=[CH2:1]
broken C1–H4, C2–S3; formed S3–H4
Ea = 61 ± 1 kcal/mol   reaction energy +32 ± 1 kcal/mol

CC(=O)[S:1][C:2](C)(F)[CH3:3]>>CC(=O)[SH:1].C[C:2](F)=[CH2:3]
broken S1–C2, C3–H4; formed S1–H4
Ea = 66 ± 1 kcal/mol   reaction energy +24 ± 1 kcal/mol

CC(C)(F)SC([CH3:1])=[O:2]>>CC(C)(F)SC(=[CH2:1])[OH:2]
broken C1–H3; formed O2–H3
Ea = 71 ± 1 kcal/mol   reaction energy +16 ± 1 kcal/mol